Substituent effects on [R]COC(=O)O, computed (electronic energies, gas phase; products apart; closed-shell steps only; lowest routes found)

R = 2-furyl: O=C(O)OCc1ccco1 → O=Cc1ccco1.O[C]O

R,barrier / kcal/mol,reaction energy / kcal/mol
cyano,92.9 ± 0.5,69.1 ± 0.5
4-pyridyl,101.8 ± 0.8,63.0 ± 0.8
4-chlorophenyl,102.8 ± 0.8,61.8 ± 0.8
2-thienyl,103.4 ± 0.7,60.9 ± 0.7
dimethylphosphino,104.5 ± 0.6,64.8 ± 0.6
trifluoromethyl,105.8 ± 0.7,71.5 ± 0.6
2-furyl,106.3 ± 0.4,62.7 ± 0.4
2-hydroxyethyl,108.2 ± 0.4,63.6 ± 0.3
benzyl,108.5 ± 0.5,66.1 ± 0.5
methyl,108.9 ± 0.2,65.2 ± 0.2
aminomethyl,109.2 ± 0.5,65.1 ± 0.5
hydroxymethyl,109.3 ± 0.3,64.7 ± 0.3